Lowest calculated barriers found (gas phase, electronic energies; reactants and products apart; closed-shell steps only)

Reactant: C=CC#CCN(C)N
Product: C=C=CC=C.CN=N
Barrier: 51 ± 1 kcal/mol
Reaction energy: 11 ± 1 kcal/mol

Reactant: C=CC#CCN(C)N
Product: C=CC#C/C=N/C.N
Barrier: 63 ± 1 kcal/mol
Reaction energy: -12 ± 1 kcal/mol

Reactant: C=CC#CCN(C)N
Product: C=C=C=[C-]C[NH+](C)N
Barrier: 66 ± 1 kcal/mol
Reaction energy: 61 ± 1 kcal/mol

Reactant: CN1C(F)C(=O)C12CC2
Product: C=C1CC(=O)C(F)N1C
Barrier: 62 ± 2 kcal/mol
Reaction energy: -35 ± 1 kcal/mol

Reactant: CN1C(F)C(=O)C12CC2
Product: C/N=C/F.O=C=C1CC1
Barrier: 65 ± 2 kcal/mol
Reaction energy: 22 ± 1 kcal/mol

Reactant: CN1C(F)C(=O)C12CC2
Product: C[N+]12[C-](F)C1(O)C21CC1
Barrier: 91 ± 1 kcal/mol
Reaction energy: 77 ± 1 kcal/mol

Reactant: C=C=C(C)CC.C=CC(S)CS
Product: C=C(CCC(S)CS)/C(C)=C\C
Barrier: 31 ± 1 kcal/mol
Reaction energy: -38 ± 1 kcal/mol

Reactant: C=C=C(C)CC.C=CC(S)CS
Product: C=C=C(CC)CCCC(S)CS
Barrier: 88 ± 1 kcal/mol
Reaction energy: -24 ± 1 kcal/mol

Reactant: CC(=N)CPS.NCC(S)CCl
Product: C[C@@](N)(CPS)S[C@@H](CN)CCl
Barrier: 29 ± 1 kcal/mol
Reaction energy: -12 ± 1 kcal/mol

Reactant: CC(=N)CPS.NCC(S)CCl
Product: C.N=C(CPS)SC(CN)CCl
Barrier: 88 ± 1 kcal/mol
Reaction energy: -3 ± 1 kcal/mol

Reactant: CCSC(O)C(C)(C)Br
Product: Br.CCSC(C)(C)C=O
Barrier: 30 ± 1 kcal/mol
Reaction energy: 13 ± 1 kcal/mol

Reactant: CCSC(O)C(C)(C)Br
Product: Br.C=C(C)C(O)SCC
Barrier: 44 ± 1 kcal/mol
Reaction energy: 22 ± 1 kcal/mol

Reactant: CCSC(O)C(C)(C)Br
Product: Br.CCSC(O)=C(C)C
Barrier: 47 ± 1 kcal/mol
Reaction energy: 18 ± 1 kcal/mol

Reactant: CCSC(O)C(C)(C)Br
Product: CC(C)(Br)C=O.CCS
Barrier: 48 ± 1 kcal/mol
Reaction energy: 15 ± 1 kcal/mol

Reactant: CCSC(O)C(C)(C)Br
Product: CCS[C@@H](O)[C@H](C)CBr
Barrier: 62 ± 1 kcal/mol
Reaction energy: 3 ± 1 kcal/mol

Reactant: CCSC(O)C(C)(C)Br
Product: C=C.CC(C)(Br)C(O)S
Barrier: 73 ± 1 kcal/mol
Reaction energy: 26 ± 1 kcal/mol

Reactant: CC(O)/C(C#CN)=N/S
Product: CC(O)/C(C#CN)=[NH+]/[S-]
Barrier: 50 ± 1 kcal/mol
Reaction energy: 6 ± 1 kcal/mol

Reactant: CC(O)/C(C#CN)=N/S
Product: CC=O.NC=C=C=NS
Barrier: 50 ± 1 kcal/mol
Reaction energy: 22 ± 1 kcal/mol

Reactant: CC(O)/C(C#CN)=N/S
Product: CC(O)/C(C=C=N)=N/S
Barrier: 77 ± 1 kcal/mol
Reaction energy: -12 ± 1 kcal/mol

Reactant: CC/C(S)=C(/C)C#N
Product: C/C=C(/S)C(C)=C=N
Barrier: 69 ± 1 kcal/mol
Reaction energy: 29 ± 1 kcal/mol

Reactant: CC/C(S)=C(/C)C#N
Product: CCC(=S)C(C)=C=N
Barrier: 76 ± 1 kcal/mol
Reaction energy: 19 ± 1 kcal/mol

Reactant: CC/C(S)=C(/C)C#N
Product: CC(=C=N)C1(S)CC1
Barrier: 87 ± 2 kcal/mol
Reaction energy: 37 ± 1 kcal/mol

Reactant: CC/C(S)=C(/C)C#N
Product: CC=C=C(C)C#N.S
Barrier: 90 ± 1 kcal/mol
Reaction energy: 36 ± 1 kcal/mol

Reactant: CC(N)/C=C(/O)C(C)C
Product: CC(N)CC(=O)C(C)C
Barrier: 55 ± 1 kcal/mol
Reaction energy: -13 ± 1 kcal/mol

Reactant: CC(N)/C=C(/O)C(C)C
Product: C.C/C=C(O)/C=C(\C)N
Barrier: 83 ± 2 kcal/mol
Reaction energy: 12 ± 1 kcal/mol

Reactant: CC(N)/C=C(/O)C(C)C
Product: CC(N)C=C=O.CCC
Barrier: 93 ± 1 kcal/mol
Reaction energy: 17 ± 1 kcal/mol

Reactant: C[C@@H]1NC[C@]1(Br)[C@@H](C)N
Product: Br.C[C@@H]1NC=C1[C@@H](C)N
Barrier: 47 ± 1 kcal/mol
Reaction energy: 25 ± 1 kcal/mol

Reactant: C[C@@H]1NC[C@]1(Br)[C@@H](C)N
Product: C/C=C(/Br)C(C)N.C=N
Barrier: 67 ± 2 kcal/mol
Reaction energy: 17 ± 1 kcal/mol

Reactant: C[C@@H]1NC[C@]1(Br)[C@@H](C)N
Product: C=C(Br)C(C)N.CC=N
Barrier: 69 ± 2 kcal/mol
Reaction energy: 12 ± 1 kcal/mol

Reactant: C[C@@H]1NC[C@]1(Br)[C@@H](C)N
Product: C.C[C@@H]1NC[C@]1(Br)C=N
Barrier: 88 ± 2 kcal/mol
Reaction energy: 19 ± 1 kcal/mol

Reactant: C[C@@H]1NC[C@]1(Br)[C@@H](C)N
Product: CC=N.C[C@@H]1NC[C@H]1Br
Barrier: 104 ± 1 kcal/mol
Reaction energy: 20 ± 1 kcal/mol

Reactant: NC1(N)CNOCC1[SiH3]
Product: N=CC(N)(N)C([SiH3])CO
Barrier: 60 ± 2 kcal/mol
Reaction energy: -26 ± 1 kcal/mol

Reactant: NC1(N)CNOCC1[SiH3]
Product: N.N=C1CNOCC1[SiH3]
Barrier: 64 ± 1 kcal/mol
Reaction energy: 16 ± 1 kcal/mol

Reactant: NC1(N)CNOCC1[SiH3]
Product: N[C@@H]1OC[C@@H]([SiH3])C1(N)N
Barrier: 84 ± 1 kcal/mol
Reaction energy: -34 ± 1 kcal/mol

Reactant: NC1(N)CNOCC1[SiH3]
Product: CC(N)(N)C1CON[SiH2]1
Barrier: 90 ± 1 kcal/mol
Reaction energy: -14 ± 1 kcal/mol

Reactant: CC[C@@](C)(CN)[C@@H](N)C#CO
Product: CC[C@@](C)(C[NH3+])[C@@H](N)C#C[O-]
Barrier: 11 ± 1 kcal/mol
Reaction energy: 10 ± 1 kcal/mol

Reactant: CC[C@@](C)(CN)[C@@H](N)C#CO
Product: C=C(CC)CN.NC=C=CO
Barrier: 57 ± 1 kcal/mol
Reaction energy: 13 ± 1 kcal/mol

Reactant: C=CNB([SiH3])CC(=C)CC
Product: C=C(CC)CB([SiH3])/N=C\C
Barrier: 77 ± 1 kcal/mol
Reaction energy: 4 ± 1 kcal/mol